Computed reactions and their energies (gas phase, no zero-point energy; reactants and products apart; closed-shell steps only; machine-learned potential, ±0.8 kcal/mol)

C(=[O:3])[OH:4].CO[C:1](OCC=O)=[O:2] → CO[C:1](OCC=O)([OH:2])[O:3]C=[O:4] (addition): broken O4–H5; formed C1–O3, O2–H5; ΔE = 10 kcal/mol

COC(=O)O[CH2:1]C=[O:2].O[CH:4]=[O:3] → COC(=O)O/[CH:1]=C/[O:2][CH:4](O)[OH:3] (addition): broken C1–H5; formed O2–C4, H5–O3; ΔE = 10 kcal/mol

CO[C:1](OCC=O)=[O:2].O=[CH:3]O → CO[C:1](OCC=O)([OH:2])[C:3](=O)O (addition): broken C3–H4; formed C1–C3, O2–H4; ΔE = 7 kcal/mol

CP(S[SH:3])/[C:2](CN)=[CH:1]\C → CP1S[S:3][C@H:1](C)[C@@H:2]1CN (rearrangement): broken S3–H4; formed C1–S3, C2–H4; ΔE = -18 kcal/mol

C[P:2](/C(=C\[CH3:1])CN)[S:3]S → C/[P:2]=C(/C=[CH2:1])CN.S[SH:3] (fragmentation): broken C1–H4, P2–S3; formed S3–H4; ΔE = 39 kcal/mol

NC/C(=C/[CH3:1])[P:2](SS)[CH3:3] → NC/C(C=[CH2:1])=[P:2]\SS.[CH4:3] (loss of methane): broken C1–H4, P2–C3; formed C3–H4; ΔE = 23 kcal/mol

NC/C(=C/[CH3:1])[P:2](SS)[CH3:3] → NC/C(C=[CH2:1])=[P:2]/SS.[CH4:3] (loss of methane): broken C1–H4, P2–C3; formed C3–H4; ΔE = 22 kcal/mol

Clc1n[nH]o[c:4]1=[O:3].O/C([NH2:1])=[CH:2]/CS → OC(=[NH:1])[C@H:2](CS)[C@@:4]1([OH:3])ONN=C1Cl (addition): broken N1–H5; formed C2–C4, H5–O3; ΔE = -10 kcal/mol

O/C(=C/CS)[NH2:1].O=c1o[nH]n[c:2]1[Cl:3] → O=c1o[nH]n[c:2]1[NH:1]/C(O)=C\CS.[ClH:3] (exchange): broken N1–H4, C2–Cl3; formed N1–C2, H4–Cl3; ΔE = -12 kcal/mol

Clc1n[nH]o[c:3]1=[O:2].O/C(=C/CS)[NH2:1] → O/C(=C/CS)[NH:1][C:3]1([OH:2])ONN=C1Cl (addition): broken N1–H4; formed N1–C3, H4–O2; ΔE = 3 kcal/mol

Clc1n[nH]o[c:4]1=[O:3].N/[C:1](O)=C\[CH2:2]S → N[C@:1](O)(/C=[CH:2]/S)[C@:4]1([OH:3])ONN=C1Cl (addition): broken C2–H5; formed C1–C4, H5–O3; ΔE = 2 kcal/mol

O/C([NH2:1])=[CH:2]/CS.O=c1o[nH][n:3][c:4]1Cl → O=C1ON[N:3]([C@@H:2](CS)C(O)=[NH:1])[C@@H:4]1Cl (addition): broken N1–H5; formed C2–N3, H5–C4; ΔE = -9 kcal/mol

CO[C:1](OCc1cccs1)=[O:2].[SiH4:3] → CO[CH:1](OCc1cccs1)[O:2][SiH3:3] (addition): broken Si3–H4; formed C1–H4, O2–Si3; ΔE = -19 kcal/mol

C[O:2][C:1](=O)OCc1cccs1.[SiH4:3] → C[O:2][SiH3:3].O=[CH:1]OCc1cccs1 (exchange): broken C1–O2, Si3–H4; formed C1–H4, O2–Si3; ΔE = -18 kcal/mol

CO[C:1](OCc1cccs1)=[O:2].[SiH4:3] → CO[C:1](OCc1cccs1)([OH:2])[SiH3:3] (addition): broken Si3–H4; formed C1–Si3, O2–H4; ΔE = 11 kcal/mol

COC(=O)OC[c:1]1scc[cH:2]1.[SiH4:3] → COC(=O)OC[C:1]1([SiH3:3])SC=C[CH2:2]1 (addition): broken Si3–H4; formed C1–Si3, C2–H4; ΔE = -9 kcal/mol

O=C(OCc1cccs1)[O:1][CH3:2].[SiH4:3] → O=C(OCc1cccs1)[O:1][SiH3:3].[CH4:2] (exchange): broken O1–C2, Si3–H4; formed O1–Si3, C2–H4; ΔE = -42 kcal/mol